Computed barriers and reaction energies (gas phase, no zero-point energy; reactants and products apart; closed-shell steps only)

COC(C(C1CO1)=[CH2:2])=[CH2:1] → COC1=C(C2CO2)[CH2:2][CH2:1]1 (ring closure (ring of 4)): formed C1–C2; activation energy 191 ± 2 kJ/mol, energy change 38 ± 2 kJ/mol

C=C(OC)C(=C)[CH:1]1[CH2:2][O:3]1 → C=C(OC)C(=C)[C:1]([CH3:2])=[O:3] (rearrangement): broken C1–H4, C2–O3; formed C2–H4; activation energy 269 ± 9 kJ/mol, energy change -111 ± 2 kJ/mol

C=C(OC)C(=[CH2:1])[CH:2]1[CH2:3][O:4]1 → C=C(OC)/C([CH3:1])=[CH:2]/[CH:3]=[O:4] (rearrangement): broken C2–O4, C3–H5; formed C1–H5; activation energy 270 ± 8 kJ/mol, energy change -107 ± 2 kJ/mol

C=[C:1](C(C1CO1)=[CH2:4])[O:2][CH3:3] → C=[C:1]=C(C1CO1)[CH3:4].[O:2]=[CH2:3] (loss of formaldehyde): broken C1–O2, C3–H5; formed C4–H5; activation energy 271 ± 2 kJ/mol, energy change 114 ± 2 kJ/mol


C[C@H]1C[C@@]2(C)C[C@@H]1[O:1][C:2](=[NH:3])S2 → C[C@H]1C[C@](C)(S[C:2]#[N:3])C[C@@H]1[OH:1] (rearrangement): broken O1–C2, N3–H4; formed O1–H4; activation energy 256 ± 3 kJ/mol, energy change 19 ± 3 kJ/mol

C[C@H]1C[C@]2(C)SC(=[NH:4])[O:3][C@H:2]1[CH2:1]2 → C[C@H]1C[C@](C)(SC(=[O:3])[NH2:4])[CH:1]=[CH:2]1 (rearrangement): broken C1–H5, C2–O3; formed N4–H5; activation energy 265 ± 3 kJ/mol, energy change -37 ± 3 kJ/mol


CC/N=[C:1]1\[NH:2]\[C:3]1=C/N → CC/N=[CH:1]\[N:2]=[C:3]=CN (rearrangement): broken C1–C3, N2–H4; formed C1–H4; activation energy 308 ± 2 kJ/mol, energy change -56 ± 2 kJ/mol


C[C:1]1(N=O)[NH:2][SiH2:3]1 → C[C:1]#[N+][O-].[NH:2]=[SiH2:3] (retro-[2+1] cycloaddition): broken C1–N2, C1–Si3; activation energy 108 ± 2 kJ/mol, energy change 85 ± 2 kJ/mol

C[C:1]1([N:2]=O)[SiH2][NH:3]1 → C[C:1]1=[N:3][SiH2]1.O=[NH:2] (fragmentation): broken C1–N2, N3–H4; formed N2–H4; activation energy 209 ± 9 kJ/mol, energy change 120 ± 9 kJ/mol


N#Cc1cc[c:1](CF)[nH:2]1 → N#CC1=[N:2][CH:1](CF)C=C1 ([1,5] hydrogen shift): broken N2–H3; formed C1–H3; activation energy 218 ± 3 kJ/mol, energy change 77 ± 3 kJ/mol

N#C[c:2]1ccc(CF)[nH:1]1 → N#C[CH:2]1C=CC(CF)=[N:1]1 ([1,5] hydrogen shift): broken N1–H3; formed C2–H3; activation energy 224 ± 3 kJ/mol, energy change 84 ± 3 kJ/mol

N#Cc1c[cH:1][c:2](CF)[nH:3]1 → N#CC(C=[C:1]=[CH:2]CF)=[NH:3] (rearrangement): broken C1–H4, C2–N3; formed C2–H4; activation energy 461 ± 3 kJ/mol, energy change 200 ± 3 kJ/mol


C=C=C1CC([OH:1])=C([O-:2])C1=[SH+] → C=C=C1CC(=[O:1])C([OH:2])=C1S ([1,4] hydrogen shift): broken O1–H3; formed O2–H3; activation energy 23 ± 3 kJ/mol, energy change -83 ± 3 kJ/mol

C=[C:1]=C1CC(O)=C([O-])C1=[SH+:2] → C=[CH:1]C1=C([S-:2])C(=O)C(=[OH+])C1 ([1,4] hydrogen shift): broken S2–H3; formed C1–H3; activation energy 135 ± 9 kJ/mol, energy change -2 ± 9 kJ/mol

C(=[CH2:1])=[C:2]1CC([OH:3])=C([O-:4])[C:5]1=[SH+:6] → C([CH3:1])#[C:2]CC(C([OH:4])=[C:5]=[S:6])=[O:3] (rearrangement): broken C2–C5, O3–H7, S6–H8; formed C1–H8, O4–H7; activation energy 188 ± 3 kJ/mol, energy change 51 ± 3 kJ/mol

C=C=C1CC(O)=C([O-])[C:1]1=[SH+:2] → C=C=C1CC(=[OH+])C(=O)[CH:1]1[S-:2] ([1,2] hydrogen shift): broken S2–H3; formed C1–H3; activation energy 192 ± 9 kJ/mol, energy change 136 ± 9 kJ/mol

C=[C:1]=C1C(=[SH+])C([O-])=C(O)[CH2:2]1 → C=[CH:1]C1=C(S)C(=O)C(O)=[CH:2]1 ([1,3] hydrogen shift): broken C2–H3; formed C1–H3; activation energy 229 ± 3 kJ/mol, energy change -98 ± 3 kJ/mol

[O-]C1=[C:2](O)CC(=C=[CH2:1])C1=[SH+] → O=C1C(S)=C(C#[CH:1])C[CH:2]1O ([1,5] hydrogen shift): broken C1–H3; formed C2–H3; activation energy 303 ± 3 kJ/mol, energy change -46 ± 3 kJ/mol


CCO/[CH:2]=[CH:3]/S.SC1C[NH:1]C1 → CCO[CH:2]([N:1]1CC(S)C1)[CH2:3]S (addition): broken N1–H4; formed N1–C2, H4–C3; activation energy 169 ± 3 kJ/mol, energy change -103 ± 3 kJ/mol

CCO/[CH:2]=[CH:3]/S.SC1CN[CH2:1]1 → CCO[C@@H:2]([C@@H:1]1NC[C@H]1S)[CH2:3]S (addition): broken C1–H4; formed C1–C2, H4–C3; activation energy 360 ± 3 kJ/mol, energy change -112 ± 3 kJ/mol


N#C[c:1]1ccc(OC(F)(F)F)[nH:2]1 → N#C[CH:1]1C=CC(OC(F)(F)F)=[N:2]1 ([1,5] hydrogen shift): broken N2–H3; formed C1–H3; activation energy 215 ± 4 kJ/mol, energy change 52 ± 4 kJ/mol

FC(F)(F)Oc1ccc(C#[N:2])[nH:1]1 → FC(F)(F)OC1=[N:1]C(=C=[NH:2])C=C1 (hydrogen shift): broken N1–H3; formed N2–H3; activation energy 343 ± 4 kJ/mol, energy change 109 ± 4 kJ/mol

N#C[c:2]1[cH:1]cc(OC(F)(F)F)[nH:3]1 → N#C[CH:2]=[C:1]=CC(OC(F)(F)F)=[NH:3] (rearrangement): broken C1–H4, C2–N3; formed C2–H4; activation energy 435 ± 4 kJ/mol, energy change 157 ± 4 kJ/mol


CC/[CH:1]=C(/[C@@H](C)[C@H](C)[C:3]#[N:4])[NH2:2] → CC[C@H:1]1C(=[NH:2])[C@@H](C)[C@H](C)[C:3]1=[NH:4] (rearrangement): broken N2–H5; formed C1–C3, N4–H5; activation energy 297 ± 3 kJ/mol, energy change -6 ± 3 kJ/mol

CC/[CH:1]=C(/[C@H](C)[C@@H](C)C#N)[NH2:2] → CC[CH2:1]C([C@H](C)[C@@H](C)C#N)=[NH:2] ([1,3] hydrogen shift): broken N2–H3; formed C1–H3; activation energy 298 ± 3 kJ/mol, energy change -8 ± 3 kJ/mol

C[C@@H](C#N)[C@@H](C)/C(=C/[CH2:2][CH3:1])[NH2:3] → C[C@@H](C#N)[C@@H](C)C(C=[CH2:2])=[NH:3].[CH4:1] (loss of methane): broken C1–C2, N3–H4; formed C1–H4; activation energy 356 ± 3 kJ/mol, energy change 76 ± 3 kJ/mol

CC/[CH:1]=[C:2](/[C@H](C)[C@@H](C)C#N)[NH2:3] → CC[C:1]#[C:2][C@H](C)[C@@H](C)C#N.[NH3:3] (loss of ammonia): broken C1–H4, C2–N3; formed N3–H4; activation energy 483 ± 3 kJ/mol, energy change 126 ± 3 kJ/mol


O=C1CC[C:2]([CH3:1])([F:3])C1=S → O=C1CC[C:2](=[CH2:1])C1=S.[FH:3] (loss of hydrogen fluoride): broken C1–H4, C2–F3; formed F3–H4; activation energy 236 ± 3 kJ/mol, energy change 51 ± 3 kJ/mol

C[C:1]1([F:2])C(=S)C(=O)C[CH2:3]1 → C[C:1]1=[CH:3]CC(=O)C1=S.[FH:2] (loss of hydrogen fluoride): broken C1–F2, C3–H4; formed F2–H4; activation energy 243 ± 3 kJ/mol, energy change 18 ± 3 kJ/mol

O=C1CC[C:2](F)([CH3:1])[C:3]1=S → O=C(CC[C:2](F)=[CH2:1])[CH:3]=S (rearrangement): broken C1–H4, C2–C3; formed C3–H4; activation energy 288 ± 9 kJ/mol, energy change 80 ± 3 kJ/mol

CC1(F)C[CH2:1]C(=[O:2])C1=S → CC1(F)C[CH:1]=C([OH:2])C1=S ([1,3] hydrogen shift): broken C1–H3; formed O2–H3; activation energy 308 ± 3 kJ/mol, energy change -17 ± 3 kJ/mol

CC1(F)C(=S)[C:3](=O)[CH2:2][CH2:1]1 → CC(F)(C(=S)[CH:3]=O)[CH:1]=[CH2:2] (rearrangement): broken C1–H4, C2–C3; formed C3–H4; activation energy 335 ± 9 kJ/mol, energy change 96 ± 3 kJ/mol


CC(F)(Cl)O[NH2:1].COC(Br)[C:2]#[N:3] → CO[C@@H](Br)[C:2]([NH:1]O[C@](C)(F)Cl)=[NH:3] (addition): broken N1–H4; formed N1–C2, H4–N3; activation energy 233 ± 4 kJ/mol, energy change -53 ± 4 kJ/mol

CC(F)(Cl)O[NH2:1].COC(Br)C#[N:2] → CO[C@@H](Br)[C][NH:2][NH:1]O[C@](C)(F)Cl (addition): broken N1–H3; formed N1–N2, H3–N2; activation energy 330 ± 9 kJ/mol, energy change 194 ± 4 kJ/mol

COC(Br)[C:2]#[N:3].NOC(F)(Cl)[CH3:1] → CO[C@H](Br)[C:2]([CH2:1][C@@](F)(Cl)ON)=[NH:3] (addition): broken C1–H4; formed C1–C2, H4–N3; activation energy 409 ± 4 kJ/mol, energy change -47 ± 4 kJ/mol


C/[O+]=C(/C[c:2]1ccc(Cl)cc1)[OH:1] → COC(C[CH:2]1C=C[C+](Cl)C=C1)=[O:1] ([1,4] hydrogen shift): broken O1–H3; formed C2–H3; activation energy 96 ± 4 kJ/mol, energy change 89 ± 4 kJ/mol

C/[O+]=C(\O)[CH2:1][c:2]1ccc(Cl)cc1 → CO/C(O)=[CH:1]/[CH:2]1C=C[C+](Cl)C=C1 ([1,2] hydrogen shift): broken C1–H3; formed C2–H3; activation energy 260 ± 4 kJ/mol, energy change 171 ± 4 kJ/mol

O/[C:1](Cc1ccc(Cl)cc1)=[O+]\[CH3:2] → O[CH:1](Cc1ccc(Cl)cc1)[O+]=[CH2:2] ([1,3] hydrogen shift): broken C2–H3; formed C1–H3; activation energy 312 ± 4 kJ/mol, energy change 116 ± 4 kJ/mol